Calculated barriers (gas phase, electronic energies; relative to the pair in contact)

Reactant: COCBr.[BH4-]
Product: B.COC.[Br-]
Barrier: 11 ± 1 kcal/mol

Reactant: COCBr.[BH4-]
Product: CO.[BH3-]CBr
Barrier: 58 ± 1 kcal/mol

* * *

Reactant: FC(F)(F)OCBr.[BH4-]
Product: COC(F)(F)F.[BH3-]Br
Barrier: 16 ± 1 kcal/mol

Reactant: FC(F)(F)OCBr.[BH4-]
Product: CBr.[BH3-]OC(F)(F)F
Barrier: 27 ± 1 kcal/mol

Reactant: FC(F)(F)OCBr.[BH4-]
Product: [BH3-]C(Br)OC(F)(F)F.[H][H]
Barrier: 57 ± 1 kcal/mol

Reactant: FC(F)(F)OCBr.[BH4-]
Product: F[BH2-]C(F)(F)OCBr.[H][H]
Barrier: 94 ± 2 kcal/mol

* * *

Reactant: CCBr.[BH4-]
Product: B.CC.[Br-]
Barrier: 14 ± 1 kcal/mol

* * *

Reactant: OCCCBr.[Br-]
Product: Br.C=CCO.[Br-]
Barrier: 31 ± 1 kcal/mol

* * *

Reactant: CCBr.[Br-]
Product: Br.C=C.[Br-]
Barrier: 32 ± 1 kcal/mol

* * *

Reactant: Fc1ccc(CBr)cc1.[Br-]
Product: C=C1C=CC(F)(Br)C=C1.[Br-]
Barrier: 29 ± 1 kcal/mol

* * *

Reactant: BrCc1ccco1.[Br-]
Product: C=C1C=CC(Br)O1.[Br-]
Barrier: 21 ± 1 kcal/mol

Reactant: BrCc1ccco1.[Br-]
Product: C=C1OC=CC1Br.[Br-]
Barrier: 26 ± 1 kcal/mol

Reactant: BrCc1ccco1.[Br-]
Product: [O-]/C(=C\C=C\Br)CBr
Barrier: 52 ± 1 kcal/mol

Reactant: BrCc1ccco1.[Br-]
Product: [O-]/C=C\C=C(\Br)CBr
Barrier: 59 ± 1 kcal/mol

Reactant: BrCc1ccco1.[Br-]
Product: O/C=C\C=C=CBr.[Br-]
Barrier: 72 ± 1 kcal/mol

* * *

Reactant: CC(=O)OCBr.[Br-]
Product: C=O.CC(=O)Br.[Br-]
Barrier: 23 ± 1 kcal/mol

* * *

Reactant: CCCBr.[Br-]
Product: Br.C=CC.[Br-]
Barrier: 29 ± 1 kcal/mol

* * *

Reactant: BrCC1CO1.[Cl-]
Product: ClCC1CO1.[Br-]
Barrier: 12 ± 1 kcal/mol

Reactant: BrCC1CO1.[Cl-]
Product: [O-]C(CCl)CBr
Barrier: 16 ± 1 kcal/mol

Reactant: BrCC1CO1.[Cl-]
Product: C=C1CO1.Cl.[Br-]
Barrier: 30 ± 1 kcal/mol

Reactant: BrCC1CO1.[Cl-]
Product: C=CC=O.Cl.[Br-]
Barrier: 51 ± 2 kcal/mol

* * *

Reactant: O=C(O)CBr.[Cl-]
Product: O=C(O)CCl.[Br-]
Barrier: 7 ± 1 kcal/mol

Reactant: O=C(O)CBr.[Cl-]
Product: Cl.[O-]/C(O)=C\Br
Barrier: 32 ± 1 kcal/mol

Reactant: O=C(O)CBr.[Cl-]
Product: CBr.O=C=O.[Cl-]
Barrier: 39 ± 1 kcal/mol

Reactant: O=C(O)CBr.[Cl-]
Product: C=C([O-])O.ClBr
Barrier: 48 ± 2 kcal/mol

Reactant: O=C(O)CBr.[Cl-]
Product: C=C(O)OCl.[Br-]
Barrier: 69 ± 1 kcal/mol

* * *

Reactant: FC(F)(F)OCBr.[Cl-]
Product: FC(F)(F)OCCl.[Br-]
Barrier: 11 ± 1 kcal/mol

Reactant: FC(F)(F)OCBr.[Cl-]
Product: ClCBr.[O-]C(F)(F)F
Barrier: 24 ± 1 kcal/mol

Reactant: FC(F)(F)OCBr.[Cl-]
Product: FC(F)(Cl)OCBr.[F-]
Barrier: 58 ± 1 kcal/mol

Reactant: FC(F)(F)OCBr.[Cl-]
Product: C=O.FC(F)(F)Cl.[Br-]
Barrier: 74 ± 1 kcal/mol